Computed reactions and their energies (gas phase, electronic energies; products apart; machine-learned potential, ±2 kJ/mol)

Reactions of O=C(O)C[SiH2]CCCl
  C=C=O.O[SiH2]CCCl   reaction energy 69 kJ/mol
  C=C[SiH2]CC(=O)O.Cl   reaction energy 91 kJ/mol
  OC(O)=C[SiH2]CCCl   reaction energy 98 kJ/mol
  C[SiH2]CCCl.O=C=O   reaction energy -15 kJ/mol
  O.O=C=C[SiH2]CCCl   reaction energy 128 kJ/mol